Loss of hydrogen fluoride: 10 computed examples (gas phase, no zero-point energy; products apart; closed-shell steps only; ±0.6 kcal/mol)

barrier, reaction energy in kcal/mol
C[C@@H](F)O[C@H](C)F → C=COC(C)F.F: 58.1, 20.9
C=C1SCCC1(C)F → C=C1SCC=C1C.F: 57.4, 8.8
CC(F)C(=O)CCO → C=CC(=O)CCO.F: 64.0, 13.3
CC1=C(F)CC1F → CC1=C(F)C=C1.F: 73.7, 52.8
C=C1CC1(F)NC → C=C1C/C1=N/C.F: 48.3, 18.9
C=C(Cl)/C(O)=C(/CF)ON → C=C(Cl)C(=O)C(=C)ON.F: 29.7, 0.2
C=C=C(F)C(C)C(=O)F → C=C=C=C(C)C(=O)F.F: 66.6, 12.1
CCC(CF)C(C)=O → C=C(CC)C(C)=O.F: 60.0, 9.7
CC(F)(Cl)CO → C=C(Cl)CO.F: 60.9, 19.3
COC[C@]1(F)NN[C@H]1C → COCC1=[NH+][N-]C1C.F: 41.5, 36.9